Easiest reactions found, calculated (electronic energies, gas phase; reactants and products apart; closed-shell steps only)

Start: C=C(P)/C(O)=C(\C)[SiH3]

| product | reaction energy (kcal/mol) | barrier (kcal/mol) |
|---|---|---|
| OC1=C(P)CCC1[SiH3] | -20.3 ± 0.6 | 72.6 ± 2.1 |

Start: C=C(O)C(C)(O)O

| product | reaction energy (kcal/mol) | barrier (kcal/mol) |
|---|---|---|
| C=C(O)C(C)=O.O | +2.1 ± 0.3 | 40.7 ± 0.3 |
| C[C@]1(O)O[C@@]1(C)O | +5.2 ± 0.3 | 46.3 ± 0.3 |
| CC(=O)C(C)(O)O | -12.6 ± 0.3 | 59.9 ± 0.3 |
| C.C=C(O)C(=O)O | -5.8 ± 0.3 | 83.4 ± 0.3 |

Start: CPOC(O)F.C[C@@H]1C2=N[C@]21Cl

| product | reaction energy (kcal/mol) | barrier (kcal/mol) |
|---|---|---|
| CC1C(Cl)=NC1=[PH](C)OC(O)F | -42.8 ± 0.8 | -0.5 ± 0.8 |

Start: CC1(CO)CNOCC1=O

| product | reaction energy (kcal/mol) | barrier (kcal/mol) |
|---|---|---|
| C=O.CC1=C(O)CONC1 | +30.3 ± 0.7 | 36.2 ± 0.7 |
| CC1(CO)C[NH2+]OC=C1[O-] | +43.2 ± 0.7 | 55.2 ± 0.7 |
| CC(CN)(CO)C(=O)C=O | -29.4 ± 0.7 | 57.9 ± 2.1 |
| C=C(CO)CNOCC=O | +26.5 ± 0.7 | 83.2 ± 0.7 |
| CC1CNOCC(=O)OC1 | -2.7 ± 0.7 | 102.3 ± 0.7 |

Start: C[C@@H]1[C@](O)(Cl)[C@@]1(C)N=S

| product | reaction energy (kcal/mol) | barrier (kcal/mol) |
|---|---|---|
| C/C(=N/[S-])C(C)C(=[OH+])Cl | +6.2 ± 2.1 | 13.8 ± 2.1 |
| C/C(=N\S)C(C)C(=O)Cl | -44.6 ± 2.1 | 19.9 ± 2.1 |
| C=CC(O)(Cl)/C(C)=N/S | -27.1 ± 2.1 | 32.6 ± 2.1 |
| C[C@@H]1C(=O)[C@@]1(C)N=S.Cl | +19.9 ± 2.1 | 47.4 ± 2.1 |

Start: B/C=C(\C)SC.CC(S)/C=N\O

| product | reaction energy (kcal/mol) | barrier (kcal/mol) |
|---|---|---|
| CS[C@@](C)(CBO)/N=C/[C@@H](C)S | -93.8 ± 0.8 | 32.1 ± 2.2 |